Addition: 8 computed examples (gas phase, electronic energies; relative to separate molecules; closed-shell steps only)

reaction energy in kJ/mol
C=C(N)PC=O.S=C1C=CC1 → N/C(CC1CC(=S)C1)=P\C=O: -165 ± 3
C=C(N)C(Cl)Cl.C=NCC(=S)Cl → C=N/C=C(\Cl)SC(C)(N)C(Cl)Cl: -86 ± 4
O=c1occoc1=O.S=N[C@H]1[C@@H]2O[C@H]12 → O=C1OC=CO[C@]1(O)SN=C1[C@H]2O[C@H]12: -78 ± 9
C=C(OC)SS.CC(=N)Cl → C=C(Cl)NC(C)(OC)SS: -40 ± 3
C#CC(=C)CC.C/C=N\C(=O)F → C#CC(=C)CCC(C)/N=C(\O)F: -29 ± 4
C/C=C1\COP1.CC(O)OP → CC[C@]1(O[C@@H](C)OP)COP1: -55 ± 3
CCC=C=N.CCOC1CN1 → CCCC(=N)N1CC1OCC: -158 ± 3
B/C(C)=C(\C)S.C=NN=C1CC1 → B/C(C)=C(\C)SN(N=C)C1CC1: -84 ± 4